Calculated relative energies of isomers, kJ/mol (gas phase, electronic energies; best shapes found; from a machine-learned potential, ±2 kJ/mol)

| isomer | energy |
|---|---|
| C=C(C)C(=O)CCl | 0 |
| CC1(CCl)CC1=O | 91 |
| C=C(C)C(=C)OCl | 214 |
| CC1=C(OCl)CC1 | 247 |

| isomer | energy |
|---|---|
| O=C1C=NCCC1 | 0 |
| NC1C=CCC1=O | 5 |
| O=C1CC[C@@H]2N[C@H]12 | 47 |
| OC1=CC[C@@H]2N[C@H]12 | 103 |
| O[C@@]12CC[C@H]3[C@H]1N32 | 139 |